Computed reactions and barriers (gas phase, electronic energies; reactants and products apart; closed-shell steps only)

CC(=O)C[c:1]1cnc[nH:2]1>>CC(=O)C[CH:1]1C=NC=[N:2]1
broken N2–H3; formed C1–H3
Ea = 51.5 ± 0.6 kcal/mol; energy change 18.1 ± 0.6 kcal/mol

CC(=O)Cc1cn[cH:2][nH:1]1>>CC(=O)CC1=[N:1][CH2:2]N=C1
broken N1–H3; formed C2–H3
Ea = 51.8 ± 0.6 kcal/mol; energy change 16.0 ± 0.6 kcal/mol

c1ncc(CC([CH3:1])=[O:2])[nH]1>>c1ncc(CC(=[CH2:1])[OH:2])[nH]1
broken C1–H3; formed O2–H3
Ea = 69.3 ± 0.6 kcal/mol; energy change 11.7 ± 0.6 kcal/mol

C[CH:1](/C=C(/S)[OH:3])[OH:2]>>C/[CH:1]=C\C(S)=[O:3].[OH2:2]
broken C1–O2, O3–H4; formed O2–H4
Ea = 26.2 ± 0.5 kcal/mol; energy change -1.7 ± 0.5 kcal/mol

CC/[CH:1]=[CH:2]\Cl.CNOC(O)[OH:3]>>CC[CH2:1][C@H:2](Cl)[O:3][C@H](O)ONC
broken O3–H4; formed C1–H4, C2–O3
Ea = 58.6 ± 0.8 kcal/mol; energy change -18.3 ± 0.8 kcal/mol

C[CH2:1]C(=S)B/N=[N:2]/C>>C/[CH:1]=C(/[S-])B/N=[NH+:2]/C
broken C1–H3; formed N2–H3
Ea = 42.2 ± 0.7 kcal/mol; energy change 31.6 ± 2.1 kcal/mol

CC[C:1](=[S:2])[BH:3]/N=N/C>>CC[CH:1]1[S:2][B:3]1/N=N/C
broken B3–H4; formed C1–H4, S2–B3
Ea = 42.3 ± 0.6 kcal/mol; energy change -11.4 ± 0.6 kcal/mol

C/N=N/BC([CH2:1]C)=[S:2]>>C/N=N/B/C(=[CH:1]/C)[SH:2]
broken C1–H3; formed S2–H3
Ea = 62.1 ± 0.6 kcal/mol; energy change -2.3 ± 0.6 kcal/mol

C=[C:1]1C(C)=C[CH:2]1N>>C=[C:1]=C(C)/C=[CH:2]/N
broken C1–C2
Ea = 31.2 ± 0.5 kcal/mol; energy change 1.0 ± 0.5 kcal/mol

C=[C:1]1C(C)=C[CH:2]1N>>C=[C:1]=C(C)/C=[CH:2]\N
broken C1–C2
Ea = 47.0 ± 0.5 kcal/mol; energy change 0.3 ± 0.5 kcal/mol

C=C1C(C)=[CH:1][CH:2]1[NH2:3]>>C=C(C(C)=[CH2:1])[CH:2]=[NH:3]
broken C1–C2, N3–H4; formed C1–H4
Ea = 61.1 ± 2.1 kcal/mol; energy change -11.2 ± 0.5 kcal/mol

CC1=[CH:2]C([NH2:3])C1=[CH2:1]>>CC1=C([CH3:1])[C@@H]2[C@H:2]1[NH:3]2
broken N3–H4; formed C1–H4, C2–N3
Ea = 74.5 ± 0.5 kcal/mol; energy change 23.2 ± 0.5 kcal/mol

C=C1C([NH2:3])[CH:2]=[C:1]1C>>C=C1[C@@H]2[C@H:2]([C@@H:1]1C)[NH:3]2
broken N3–H4; formed C1–H4, C2–N3
Ea = 86.6 ± 0.5 kcal/mol; energy change 13.9 ± 0.5 kcal/mol

C[C:1]1(S)C=C[C][O:2]1>>C/[C:1](S)=C\C=C=[O:2]
broken C1–O2
Ea = 12.1 ± 0.5 kcal/mol; energy change -37.6 ± 0.5 kcal/mol

C[C:1]1([SH:2])C=[CH:5][C:4][O:3]1>>C[C:1](C=[CH2:5])=[S:2].[O+:3]#[C-:4]
broken C1–O3, S2–H6, C4–C5; formed C5–H6
Ea = 41.9 ± 2.1 kcal/mol; energy change -39.9 ± 0.5 kcal/mol

Cc1c[nH:1]c(=[O:2])n1C(C)F>>Cc1c[n:1]c([OH:2])n1C(C)F
broken N1–H3; formed O2–H3
Ea = 53.2 ± 0.7 kcal/mol; energy change 10.9 ± 0.7 kcal/mol

Cc1c[nH]c(=[O:1])[n:2]1[CH:3](F)[CH3:4]>>Cc1c[nH]c([OH:1])[n:2]1.F[CH:3]=[CH2:4]
broken N2–C3, C4–H5; formed O1–H5
Ea = 59.7 ± 0.7 kcal/mol; energy change 36.2 ± 0.7 kcal/mol

Cc1[cH:1][nH:2][c:3](=O)[n:4]1C(C)F>>C/C([CH2:1][N:2]=[C:3]=O)=[N:4]\C(C)F
broken N2–H5, C3–N4; formed C1–H5
Ea = 64.4 ± 0.7 kcal/mol; energy change 21.5 ± 0.7 kcal/mol

Cc1c[nH:1][c:2](=O)[n:3]1C(C)F>>CC(/C=[N:1]\[CH:2]=O)=[N:3]\C(C)F
broken N1–H4, C2–N3; formed C2–H4
Ea = 75.2 ± 0.7 kcal/mol; energy change 41.4 ± 0.7 kcal/mol

C[c:1]1c[nH]c(=O)[n:2]1[CH:3](C)F>>C/[CH:1]=C/NC(=O)/[N:2]=[C:3](/C)F
broken C1–N2, C3–H4; formed C1–H4
Ea = 113.8 ± 2.1 kcal/mol; energy change 17.8 ± 0.7 kcal/mol

C/N=C(\N)[C:1]1(C)[CH2:2][CH2:3][NH:4]1>>C/N=C(\N)[C:1](C)=[NH:4].[CH2:2]=[CH2:3]
broken C1–C2, C3–N4
Ea = 53.5 ± 2.1 kcal/mol; energy change 9.3 ± 0.6 kcal/mol

N/C(=N\[CH3:1])[C:2]1([CH3:3])CCN1>>N/C(N=[CH2:1])=[C:2]1/CCN1.[CH4:3]
broken C1–H4, C2–C3; formed C3–H4
Ea = 88.0 ± 2.1 kcal/mol; energy change 30.5 ± 0.6 kcal/mol